Easiest reactions found, calculated (gas phase, electronic energies; products apart; closed-shell steps only; from a machine-learned potential, ±0.02 eV)

**C=C(Cl)C(O)ON**
1. C=C(Cl)C=O.NO; barrier 2.03 eV, reaction energy 0.55 eV
2. C/C(Cl)=C\O.N=O; barrier 2.12 eV, reaction energy 1.25 eV
3. C#CC(O)ON.Cl; barrier 3.50 eV, reaction energy 1.43 eV